Computed reactant, transition state and product (gas phase, no zero-point energy; from a machine-learned potential, ±0.7 kcal/mol)

C=CCC(S)(Cl)CONC → C=C/C=C(/S)CONC.Cl (loss of hydrogen chloride)

Start (Å)
C 2.530 -0.016 2.607
C 2.109 0.126 1.351
C 1.434 1.365 0.847
C 0.007 1.154 0.327
S -1.000 0.493 1.678
Cl -0.601 2.776 -0.185
C -0.009 0.246 -0.889
O -1.339 0.097 -1.337
N -1.366 -0.987 -2.279
C -2.287 -1.977 -1.742
H 2.380 0.766 3.339
H 3.036 -0.914 2.932
H 2.279 -0.676 0.642
H 2.008 1.800 0.024
H 1.390 2.111 1.641
H -2.133 0.470 0.970
H 0.393 -0.728 -0.606
H 0.614 0.683 -1.675
H -1.789 -0.560 -3.097
H -1.847 -2.420 -0.852
H -3.260 -1.555 -1.483
H -2.415 -2.755 -2.494

Saddle point (Å), 40.5 kcal/mol above the start
C 3.235 -0.077 1.936
C 2.441 0.301 0.936
C 1.347 1.305 1.101
C -0.001 0.861 0.755
S -1.296 1.571 1.507
Cl 0.479 2.794 -1.497
C -0.170 -0.132 -0.328
O -1.529 -0.347 -0.598
N -1.612 -1.157 -1.787
C -2.772 -2.012 -1.597
H 3.106 0.314 2.935
H 4.040 -0.778 1.773
H 2.603 -0.086 -0.063
H 1.416 2.084 0.272
H 1.375 1.817 2.062
H -2.228 0.995 0.724
H 0.329 -1.061 -0.030
H 0.351 0.319 -1.185
H -1.817 -0.475 -2.512
H -2.555 -2.732 -0.812
H -3.676 -1.456 -1.339
H -2.933 -2.548 -2.531

Product (Å), 8.3 kcal/mol from the start
C 3.120 -0.029 2.125
C 2.075 -0.031 1.287
C 0.929 0.840 1.473
C -0.141 0.948 0.659
S -1.351 2.178 1.016
Cl 2.263 2.869 -1.295
C -0.324 0.178 -0.615
O -1.639 -0.361 -0.614
N -1.820 -1.070 -1.852
C -2.439 -2.340 -1.503
H 3.150 0.633 2.980
H 3.963 -0.687 1.973
H 2.084 -0.702 0.439
H 1.711 2.335 -0.268
H 0.956 1.472 2.356
H -2.348 1.570 0.365
H 0.399 -0.631 -0.701
H -0.201 0.848 -1.471
H -2.506 -0.507 -2.346
H -1.714 -2.954 -0.975
H -3.328 -2.220 -0.880
H -2.711 -2.838 -2.433

Changing bonds at start, saddle and product (Å; atoms numbered as listed): C3–H14 1.09, 1.14, 2.42; C4–Cl6 1.81, 3.01, 3.65; Cl6–H14 2.79, 2.12, 1.28


C=C(O/C=C/C)C(C)(C)N → C#CC(C)(C)N.CCC=O

Start (Å)
C 1.481 -0.656 0.839
C 0.236 -0.494 0.388
O -0.209 0.658 -0.212
C 0.740 1.543 -0.658
C 0.598 2.852 -0.492
C 1.554 3.850 -1.063
C -0.885 -1.507 0.436
C -0.503 -2.733 1.248
C -1.232 -1.922 -1.000
N -2.011 -0.858 1.122
H 1.770 -1.583 1.302
H 2.212 0.136 0.781
H 1.572 1.091 -1.190
H -0.254 3.210 0.072
H 1.993 4.465 -0.277
H 1.050 4.524 -1.756
H 2.362 3.356 -1.600
H 0.317 -3.280 0.786
H -0.227 -2.448 2.261
H -1.362 -3.402 1.304
H -2.053 -2.639 -0.983
H -1.539 -1.055 -1.583
H -0.377 -2.387 -1.493
H -2.813 -1.477 1.095
H -2.272 -0.016 0.625

Saddle point (Å), 60.0 kcal/mol above the start
C 1.191 0.022 0.916
C 0.126 -0.522 0.549
O -0.768 0.886 -0.770
C 0.160 1.637 -1.164
C 0.885 2.447 -0.280
C 2.015 3.316 -0.754
C -0.943 -1.536 0.430
C -0.631 -2.629 1.457
C -0.950 -2.135 -0.978
N -2.212 -0.914 0.810
H 2.019 -0.152 1.573
H 1.303 1.205 0.317
H 0.580 1.482 -2.170
H 0.358 2.749 0.619
H 2.842 3.316 -0.044
H 1.692 4.351 -0.873
H 2.398 2.968 -1.713
H 0.317 -3.114 1.234
H -0.596 -2.204 2.458
H -1.421 -3.381 1.425
H -1.706 -2.922 -1.023
H -1.187 -1.367 -1.709
H 0.018 -2.575 -1.224
H -2.959 -1.581 0.665
H -2.380 -0.123 0.199

Product (Å), 18.8 kcal/mol from the start
C 2.065 -0.972 0.412
C 0.903 -1.288 0.477
O -0.525 0.930 -1.844
C 0.419 1.639 -1.575
C 0.642 2.314 -0.257
C 0.704 3.829 -0.441
C -0.500 -1.736 0.545
C -0.667 -2.656 1.752
C -0.837 -2.490 -0.748
N -1.353 -0.558 0.750
H 3.088 -0.693 0.366
H 1.594 1.948 0.134
H 1.184 1.844 -2.346
H -0.141 2.015 0.437
H 0.940 4.318 0.501
H -0.248 4.218 -0.795
H 1.472 4.107 -1.163
H -0.021 -3.526 1.663
H -0.426 -2.122 2.667
H -1.702 -2.998 1.806
H -1.867 -2.843 -0.697
H -0.735 -1.827 -1.605
H -0.178 -3.347 -0.886
H -2.304 -0.877 0.897
H -1.357 -0.001 -0.099

Changing bonds at start, saddle and product (Å; atoms numbered as listed): C1–H12 1.08, 1.33, 2.97; C2–O3 1.37, 2.13, 3.51; C5–H12 3.41, 1.44, 1.09